Calculated reactions, lowest barriers found (gas phase, no zero-point energy; ±1.5 kJ/mol)

reaction, barrier, reaction energy (kJ/mol)
OC=C=C1CCCC1O -> O=CCCCC#CCO | 187 | 38
OC=C=C1CCCC1O -> O=C/C=C1/CCCC1O | 201 | -111
OC=C=C1CCCC1O -> O[C@@H]1C=C2CCC[C@@H]2O1 | 337 | -98
OC=C=C1CCCC1O -> O=CCCCC=C=CO | 344 | 39
OC=C=C1CCCC1O -> CCCC(=C=CO)C=O | 369 | 16